Computed reactions, easiest found (electronic energies, gas phase; reactants and products apart; closed-shell steps only; ±0.6 kcal/mol)

C=C[C@H](Cl)[C@@H]1N[C@H]1C

| product | barrier (kcal/mol) | reaction energy (kcal/mol) |
|---|---|---|
| C=CC(Cl)/C=[NH+]/[CH-]C | 47.4 | 20.9 |
| C=C/C(Cl)=C/C(C)N | 66.0 | -13.5 |
| C=CC(Cl)/C(N)=C\C | 69.3 | -12.1 |
| C=CC(Cl)/C=N/CC | 69.4 | -8.7 |
| C=C[C@H](Cl)[C@H](N)C=C | 70.9 | -8.2 |
| C=CC(Cl)C/N=C/C | 73.0 | -10.8 |
| C[C@H]1[C@@H]2[C@@H](Cl)CCN21 | 92.4 | -10.5 |
| C.C=C[C@H](Cl)[C@H]1C=N1 | 106.2 | 31.0 |

C#CC(C)C(C)(CF)CF

| product | barrier (kcal/mol) | reaction energy (kcal/mol) |
|---|---|---|
| C=C(CF)CF.C=C=CC | 62.4 | 25.7 |
| C/C(=C\F)CF.C=C=CC | 64.6 | 22.7 |
| C#C.C=CC(C)(CF)CF | 107.2 | 29.9 |

C=CCN(O)S.NC(F)N=C=O

| product | barrier (kcal/mol) | reaction energy (kcal/mol) |
|---|---|---|
| N/C(F)=N/C(=O)CCCN(O)S | 38.1 | -23.2 |
| CC(CN(O)S)C(=O)/N=C(/N)F | 38.9 | -25.3 |

C#CC1(Cl)CCOCS1

| product | barrier (kcal/mol) | reaction energy (kcal/mol) |
|---|---|---|
| C#C[C-]1CCOC[S+]1Cl | 35.8 | 24.0 |
| C#CC1=CCOCS1.Cl | 46.0 | 12.3 |
| C=C=C(Cl)CCOC=S | 50.0 | 0.7 |
| ClC1=CC12CCOCS2 | 53.6 | 15.5 |
| C#CC(=S)CCOCCl | 62.9 | 10.8 |
| C#C[C@H]1SCOC[C@H]1Cl | 65.8 | -3.2 |